Isomers, calculated energies in kcal/mol (electronic energies, gas phase; best shapes found; ±0.4 kcal/mol)

isomer,energy
C#CCC1CCCC1=O,0.0
C#C/C=C/C(=O)CCC,14.3
C#C/C=C/C(O)=C/CC,22.1
CCCC1=CC=C=CO1,36.0